Lowest calculated barriers found (gas phase, electronic energies; reactants and products apart; closed-shell steps only; from a machine-learned potential)

reaction, barrier, reaction energy (kcal/mol)
BO.CC(=O)/C=C/c1ccncc1>>CC(/C=C/c1ccncc1)OBO,10.9 ± 0.9,-48.6 ± 0.9
BO.CC(=O)/C=C/c1ccncc1>>C[C@]1(OBO)C[C@@H]1c1ccncc1,30.2 ± 0.9,-40.7 ± 0.9
BO.CC(=O)/C=C/c1ccncc1>>C/C(=C\Cc1ccncc1)OBO,39.8 ± 0.9,-47.7 ± 0.9
BO.CC(=O)/C=C/c1ccncc1>>CC(=O)C/C=C1\C=CN=CC1BO,60.7 ± 0.9,-1.2 ± 0.9
BO.CC(=O)/C=C/c1ccncc1>>B=O.CC(=O)/C=C/c1ccncc1.[H][H],63.7 ± 0.9,14.3 ± 0.9
C=CC#CPN1OS1.C[Si](O)(O)CO>>C=C/C(=C\PN1OS1)OC[Si](C)(O)O,44.3 ± 1.0,-32.8 ± 1.0
C=CC#CPN1OS1.C[Si](O)(O)CO>>C=C/C=C(/O[Si](C)(O)CO)PN1OS1,59.2 ± 1.0,-24.8 ± 1.0
C#CCC(=O)C=C.CP(C)C>>C=CC(=O)CC(=C)CP(C)C,76.1 ± 0.8,-38.2 ± 0.8
CC#C/C=C/C(=O)CCCl>>CC#C/C=C/C(O)=C/CCl,70.5 ± 0.7,7.5 ± 0.7
CC#C/C=C/C(=O)CCCl>>C=C=C=CCC(=O)CCCl,74.5 ± 0.7,15.1 ± 0.7
CC#C/C=C/C(=O)CCCl>>CC#CC=C=C=O.CCCl,89.5 ± 2.1,43.9 ± 0.7